Computed reactions and their energies (electronic energies, gas phase; products apart; machine-learned potential, ±1.1 kcal/mol)

reaction, reaction energy (kcal/mol)
CC(=O)NCC(N)(O)c1ccc(N)cc1 >> CC(=O)NCC(=O)c1ccc(N)cc1.N  6
CC(=O)NCC(N)(O)c1ccc(N)cc1 >> C[C@]1(O)NC[C@@](O)(c2ccc(N)cc2)N1  15
CC(=O)NCC(N)(O)c1ccc(N)cc1 >> CNC(C)=O.NC(=O)c1ccc(N)cc1  2
CC(=O)NCC(N)(O)c1ccc(N)cc1 >> CC(=O)NCC(N)=O.Nc1ccccc1  1
CC(=O)NCC(N)(O)c1ccc(N)cc1 >> CC(=O)NCC(N)(O)C1=CCC(=N)C=C1  29